Lowest calculated barriers found (gas phase, no zero-point energy; relative to separate molecules; products apart, ions in contact; from a machine-learned potential)

product, barrier, reaction energy (kJ/mol)

**CCC(=S)CS.S=C1C=NPC1**
CCC(=S)C[S-].S=C1C=[NH+]PC1	103 ± 9	76 ± 9  (hydrogen transfer between molecules)
C/C=C(\CS)SN1CC(=S)CP1	123 ± 4	-22 ± 4  (addition)
CCC(=S)CSSC1C=NPC1	184 ± 4	-91 ± 4  (addition)

* * *

**C=C=C(O)OC.OCSC(O)F**
C=CC(=O)OC.OCSC(O)F	7 ± 4	-184 ± 4
CO/C(O)=C(\C)OC(F)SCO	195 ± 4	-133 ± 4  (addition)

* * *

**CCC(P)N(O)[SiH2]C**
CC/C=N/P.C[SiH2]O	144 ± 2	-175 ± 2
CC[C@H](P)N[Si@H](C)O	158 ± 2	-345 ± 2
CCC(P)N(C)[SiH2]O	175 ± 9	-266 ± 2
CC[C@H](P)N[Si@@H](C)O	181 ± 2	-346 ± 2
CCC(=N)P.C[SiH2]O	210 ± 3	-173 ± 2
CC/C(P)=N/[SiH2]C.O	231 ± 2	-123 ± 2  (loss of water)
CC/C(P)=N\[SiH2]C.O	238 ± 2	-121 ± 2  (loss of water)